Lowest calculated barriers found (gas phase, no zero-point energy; products apart; machine-learned potential, ±0.7 kcal/mol)

reaction, barrier, reaction energy (kcal/mol)
CS/C(C)=C1\NCC(O)O1>>CSC(C)C(=O)NCC=O  39.1  -14.2
CS/C(C)=C1\NCC(O)O1>>CS/C(C)=C(/O)NCC=O  49.2  +6.8
CS/C(C)=C1\NCC(O)O1>>C.CC(=S)C1=NCC(O)O1  58.0  +7.3